Calculated reaction energies (gas phase, electronic energies; products apart; closed-shell steps only; ±0.6 kcal/mol)

Reactions of C=C1CCO[C@@](C)(P)[C@@H]1C
  C=C(CCO)C(C)C(C)=P   ΔE = 10.8 kcal/mol

---

Reactions of C[C@@]1(OC(N)=O)C[C@@H](O)O1
  C=C1CC(O)O1.NC(=O)O   ΔE = 20.0 kcal/mol
  CC1=CC(O)O1.NC(=O)O   ΔE = 24.5 kcal/mol
  CC(O)(CC=O)OC(N)=O   ΔE = -13.2 kcal/mol
  C=CO.CC(=O)OC(N)=O   ΔE = 6.7 kcal/mol  (retro-[2+2] cycloaddition)
  CC(=O)CC(O)OC(N)=O   ΔE = -13.2 kcal/mol
  C[C@@]1(O)C[C@@H](O)O1.N=C=O   ΔE = 19.8 kcal/mol  (loss of isocyanic acid)

---

Reactions of COC(C)NCO
  C=O.COC(C)N   ΔE = 17.3 kcal/mol  (loss of formaldehyde)
  C=NC(C)OC.O   ΔE = 13.4 kcal/mol  (loss of water)
  C=COC.NCO   ΔE = 21.6 kcal/mol
  CC=O.CNCO   ΔE = 10.5 kcal/mol  (loss of acetaldehyde)
  C=N.COC(C)O   ΔE = 17.5 kcal/mol

---

Reactions of N=C=C=C=NC(N)O
  N#CC=C=N.N=CO   ΔE = -14.6 kcal/mol
  N#CC=C=N.NC=O   ΔE = -25.3 kcal/mol
  N.N=C=C=C=NC=O   ΔE = 8.2 kcal/mol  (loss of ammonia)

---

Reactions of CCC1N=C(Br)CO1
  BrC1COC=N1.C=C   ΔE = 23.4 kcal/mol  (loss of ethylene)
  C/C=C/N=C(/Br)CO   ΔE = 15.5 kcal/mol
  CC/C=N/C(Br)C=O   ΔE = 6.7 kcal/mol
  CC/C=N\C(Br)C=O   ΔE = 10.6 kcal/mol
  C/C=C/OCC(=N)Br   ΔE = 17.1 kcal/mol
  CCC1=[NH+][C-](Br)CO1   ΔE = 41.0 kcal/mol  ([1,2] hydrogen shift)
  CC/C=N/C(Br)=C\O   ΔE = 6.9 kcal/mol
  Brc1cocn1.CC   ΔE = 9.6 kcal/mol  (loss of ethane)
  Br[C@@]12CC[C@@H](N1)OC2   ΔE = -3.0 kcal/mol

---

Reactions of CN(C)C(S)C#N
  C[NH+](C)C([S-])C#N   ΔE = 16.1 kcal/mol  ([1,3] hydrogen shift)
  C[N+](C)=CC(=N)[S-]   ΔE = 9.6 kcal/mol
  C=NC.N=C=CS   ΔE = 39.8 kcal/mol

---

Reactions of FN1C=CC=CC1
  F.c1ccncc1   ΔE = -66.2 kcal/mol  (loss of hydrogen fluoride)
  FC1C=CC=NC1   ΔE = -45.7 kcal/mol  ([1,5] shift of a group)
  F[C@@H]1[C@@H]2C=CCN12   ΔE = -24.9 kcal/mol

---

Reactions of CC(=O)CN1C=CC=CC1
  C=C/C=C\C=N\CC(C)=O   ΔE = 10.1 kcal/mol  (ring opening)
  C[C@@H]1CN2C=CC=C[C@H]2O1   ΔE = -1.7 kcal/mol
  C=C([O-])C[N+]1=CC=CCC1   ΔE = 37.2 kcal/mol  ([1,6] hydrogen shift)
  CC(=O)CC1C=CC=NC1   ΔE = -7.5 kcal/mol  ([1,5] shift of a group)
  O=C1CC2C=CCN(C1)C2   ΔE = -9.5 kcal/mol

---

Reactions of CC1=CC1(C)OC#N
  CC1=C(C)C1N=C=O   ΔE = -22.9 kcal/mol  ([3,3] sigmatropic shift)
  CC1=CC1(C)N=C=O   ΔE = -20.5 kcal/mol  ([3,3] sigmatropic shift)

---

Reactions of C/C(=C/CN)N=C=O
  C=C/C(C)=N\C(N)=O   ΔE = -6.5 kcal/mol  ([1,5] shift of a group)
  CC(/C=C/N)=N/C=O   ΔE = 6.5 kcal/mol  ([1,5] hydrogen shift)
  CC1=NC(=O)NCC1   ΔE = -15.7 kcal/mol
  CC1=CCNC(=O)N1   ΔE = -22.8 kcal/mol
  C[C@@]1(N=C=O)C[C@@H]1N   ΔE = 9.9 kcal/mol
  C=C=CCN.N#CO   ΔE = 59.0 kcal/mol
  CC1=CC(N)C(O)=N1   ΔE = 2.3 kcal/mol

---

Reactions of O/C(=N/Br)C1=CNC1
  O=C(NBr)C1=CNC1   ΔE = -3.0 kcal/mol  ([1,3] hydrogen shift)

---

Reactions of CC/C(C)=C(/Br)OC
  CBr.CCC(C)=C=O   ΔE = 5.6 kcal/mol  (loss of bromomethane)
  CCC(C)(C)C(=O)Br   ΔE = -31.2 kcal/mol  ([1,3] shift of a group)
  CC/C(C)=C\OCBr   ΔE = -2.5 kcal/mol